Easiest reactions found, calculated (electronic energies, gas phase; reactants and products apart; closed-shell steps only)

**C[C@H]1C[C@@H]1[CH+][SiH3]**
* [CH2+][C@H]1[C@H](C)[C@@H]1[SiH3], ΔE = 1.8 ± 0.4 kcal/mol, activation energy 5.9 ± 0.4 kcal/mol
* CC[CH+]/C=C/[SiH3], ΔE = -1.3 ± 0.4 kcal/mol, activation energy 31.4 ± 0.4 kcal/mol

**C/N=C(\Cl)OC.CCN(C)C**
* C.CCN(C)CO/C(Cl)=N/C, ΔE = -10.4 ± 0.8 kcal/mol, activation energy 71.0 ± 0.8 kcal/mol
* CNC(Cl)(CCN(C)C)OC, ΔE = -14.9 ± 0.8 kcal/mol, activation energy 90.6 ± 0.8 kcal/mol

**C=CC(=C)OC(=S)Br**
* C=C=CCSC(=O)Br, ΔE = -6.1 ± 0.6 kcal/mol, activation energy 35.9 ± 0.6 kcal/mol
* C#CC=C.O=C(S)Br, ΔE = 19.6 ± 0.6 kcal/mol, activation energy 45.8 ± 0.6 kcal/mol
* S=C(Br)OC1=CCC1, ΔE = 8.6 ± 0.6 kcal/mol, activation energy 48.3 ± 0.6 kcal/mol
* C=CC(=O)CC(=S)Br, ΔE = -12.2 ± 0.6 kcal/mol, activation energy 48.4 ± 0.6 kcal/mol
* C=CC(=C)Br.O=C=S, ΔE = -24.1 ± 0.6 kcal/mol, activation energy 52.8 ± 0.6 kcal/mol

**C=C(C)C(N=N)N=O**
* C=C(C)/C=N\O.N#N, ΔE = -72.4 ± 0.6 kcal/mol, activation energy 6.0 ± 0.6 kcal/mol
* CC(C)=CN=O.N#N, ΔE = -63.2 ± 0.6 kcal/mol, activation energy 7.8 ± 0.6 kcal/mol
* C=C(C)/C(N=N)=[NH+]/[O-], ΔE = -8.4 ± 0.6 kcal/mol, activation energy 47.8 ± 0.6 kcal/mol
* C#CC.N/N=C\N=O, ΔE = 26.6 ± 0.6 kcal/mol, activation energy 54.9 ± 0.6 kcal/mol
* CC1CNN=C1N=O, ΔE = -27.0 ± 2.1 kcal/mol, activation energy 55.8 ± 0.6 kcal/mol
* C=C(C)/C(N=N)=N\O, ΔE = -16.1 ± 0.6 kcal/mol, activation energy 61.5 ± 0.6 kcal/mol